Calculated reactions (electronic energies, gas phase; relative to separate molecules; closed-shell steps only; from a machine-learned potential)

CS.[SiH3]C1=CC1
  CSC1([SiH3])CC1   barrier 35.9 ± 0.5 kcal/mol  (addition)
  CS[C@H]1C[C@@H]1[SiH3]   barrier 37.8 ± 0.5 kcal/mol  (addition)
  CS/C=C(/C)[SiH3]   barrier 58.7 ± 0.4 kcal/mol

* * *

C=CCC1=CC1.F
  C=CCC1(F)CC1   barrier 38.5 ± 0.5 kcal/mol  (addition)
  CC(F)CC1=CC1   barrier 44.4 ± 0.5 kcal/mol  (addition)
  C=CC[C@H]1C[C@@H]1F   barrier 45.0 ± 0.5 kcal/mol  (addition)
  FCCCC1=CC1   barrier 49.6 ± 0.5 kcal/mol  (addition)

* * *

CC1(F)CCP1
  CC1=PCC1.F   barrier 52.5 ± 0.4 kcal/mol  (loss of hydrogen fluoride)
  C=C(F)CCP   barrier 53.3 ± 2.0 kcal/mol
  C=C1CCP1.F   barrier 57.7 ± 0.4 kcal/mol  (loss of hydrogen fluoride)
  CC1=CCP1.F   barrier 60.4 ± 0.4 kcal/mol  (loss of hydrogen fluoride)
  C=C(C)F.C=P   barrier 68.2 ± 2.0 kcal/mol  (retro-[2+2] cycloaddition)
  C=C.CC(F)=P   barrier 71.1 ± 2.0 kcal/mol  (retro-[2+2] cycloaddition)
  CC/P=C(/C)F   barrier 104.7 ± 0.5 kcal/mol

* * *

C=COC.ClCC1=CC1
  COCCC1C/C1=C\Cl   barrier 30.2 ± 0.6 kcal/mol  (addition)

* * *

CCC(C)(CC)C(N)N
  C=C(CC)C(N)N.CC   barrier 110.9 ± 0.6 kcal/mol  (loss of ethane)

* * *

C=C(P)C=O.C[C@]12CC[C@H]1O2
  C[C@]12C[C@H](C/C(P)=C\O)[C@H]1O2   barrier 51.4 ± 0.8 kcal/mol  (addition)
  O/C=C(/P)CC[C@]12CC[C@H]1O2   barrier 53.1 ± 0.8 kcal/mol  (addition)
  C/C(P)=C\O[C@@]12CC[C@]1(C)O2   barrier 61.1 ± 0.8 kcal/mol  (addition)
  CC1(CCC/C(P)=C\O)[C]O1   barrier 76.6 ± 0.8 kcal/mol

* * *

CC(=O)NC1COCO1
  C/C(O)=N\C1COCO1   barrier 49.4 ± 0.6 kcal/mol  ([1,3] hydrogen shift)
  C/C([O-])=N/C1COC[OH+]1   barrier 55.5 ± 0.6 kcal/mol  ([1,3] hydrogen shift)
  CC(=O)/N=C/COCO   barrier 55.8 ± 0.6 kcal/mol
  C1=COCO1.CC(=N)O   barrier 64.9 ± 0.6 kcal/mol
  CC(=O)OCOCC=N   barrier 66.6 ± 0.6 kcal/mol
  C.O=C=NC1COCO1   barrier 87.9 ± 0.6 kcal/mol  (loss of methane)
  COCO/C=N/C(C)=O   barrier 99.0 ± 0.6 kcal/mol
  [CH2-][OH+]CO/C=N/C(C)=O   barrier 101.7 ± 0.6 kcal/mol

* * *

C=C1C=C(O)C1.C[C@H]1C[C@@H](N)N1
  C[C@H]1C[C@@H](NC[C@@H]2C=C(O)C2)N1   barrier 58.5 ± 0.9 kcal/mol  (addition)
  CC1=C[C@](O)([C@@H]2[C@@H](N)N[C@H]2C)C1   barrier 61.0 ± 2.2 kcal/mol  (addition)

* * *

NC[O+](c1ccccc1)[B-](F)(F)F
  Fc1ccccc1.NCOB(F)F   barrier 61.7 ± 0.9 kcal/mol

* * *

C1CNCN=N1.C=C=NC(O)S
  C1=N[N-]CCN1.CC#[N+]C(O)S   barrier 37.9 ± 0.8 kcal/mol  (hydrogen transfer between molecules)

* * *

C=C(C)C1=CC1.C=CC(=C)C
  C=C(C)[C@]12CC=C(C)C[C@H]1C2   barrier 18.0 ± 0.4 kcal/mol  ([4+2] cycloaddition)
  C=C(C)[C@H]1CC(C)=C2C[C@@H]2C1   barrier 21.5 ± 0.5 kcal/mol  ([4+2] cycloaddition)
  C=C(CC(C)C(=C)C)C1=CC1   barrier 37.3 ± 0.5 kcal/mol  (addition)
  C=C(C)C(C)C1(C(=C)C)C=C1   barrier 37.7 ± 0.5 kcal/mol  (addition)

* * *

CBN(/C=N/CCC)CO
  C=O.CB/N=C/NCCC   barrier 28.7 ± 0.7 kcal/mol  (loss of formaldehyde)
  C=C.C=NCN(BC)CO   barrier 68.2 ± 0.7 kcal/mol  (loss of ethylene)
  C=O.CBN/C=N/CCC   barrier 70.4 ± 0.7 kcal/mol  (loss of formaldehyde)